Calculated start, saddle point and product (gas phase, no zero-point energy; from a machine-learned potential, ±0.6 kcal/mol)

COC[SH+]Cc1ccc(N)cc1 → C=O.C[SH+]Cc1ccc(N)cc1 (loss of formaldehyde)

Start (Å)
C 1.311 -0.181 0.605
S 0.292 -0.395 2.132
C 0.599 0.755 -0.304
C -0.216 0.257 -1.323
C -0.907 1.112 -2.161
C -0.806 2.502 -1.996
N -1.528 3.352 -2.790
C 0.014 3.002 -0.974
C 0.703 2.139 -0.142
H 1.442 -1.181 0.199
H 2.259 0.203 0.979
H -0.858 -0.706 1.515
H -0.294 -0.813 -1.481
H -1.523 0.711 -2.955
H -1.250 4.316 -2.821
H -1.892 2.994 -3.654
H 0.110 4.070 -0.840
H 1.338 2.548 0.634
C 0.755 -2.118 2.725
O 0.867 -3.019 1.715
C -0.368 -3.608 1.298
H 1.724 -1.964 3.194
H -0.006 -2.354 3.471
H -1.006 -2.872 0.801
H -0.892 -4.037 2.152
H -0.107 -4.387 0.592

Saddle point (Å), 66.8 kcal/mol above the start
C 0.892 -0.361 0.234
S -0.103 -0.733 1.744
C 0.197 0.652 -0.608
C -0.584 0.246 -1.691
C -1.276 1.168 -2.457
C -1.208 2.534 -2.153
N -1.939 3.450 -2.873
C -0.420 2.943 -1.067
C 0.267 2.013 -0.308
H 1.063 -1.292 -0.303
H 1.842 -0.002 0.626
H -1.301 -0.722 1.141
H -0.641 -0.804 -1.952
H -1.869 0.837 -3.298
H -1.656 4.411 -2.814
H -2.252 3.171 -3.785
H -0.352 3.995 -0.824
H 0.869 2.351 0.526
C 2.172 -2.340 3.360
O 1.942 -2.751 2.238
C -0.027 -3.444 1.793
H 3.202 -2.137 3.663
H 1.366 -2.155 4.080
H -0.431 -3.135 0.844
H -0.627 -3.276 2.673
H 0.635 -4.293 1.783

Product (Å), -2.6 kcal/mol from the start
C 0.539 -1.082 -0.024
S -0.576 -1.405 1.403
C -0.026 0.070 -0.778
C -0.844 -0.144 -1.889
C -1.397 0.919 -2.578
C -1.153 2.238 -2.165
N -1.744 3.291 -2.810
C -0.333 2.452 -1.047
C 0.219 1.383 -0.367
H 0.583 -2.002 -0.603
H 1.498 -0.882 0.446
H -1.659 -1.711 0.672
H -1.035 -1.153 -2.236
H -2.020 0.737 -3.443
H -1.363 4.207 -2.659
H -2.109 3.134 -3.731
H -0.132 3.462 -0.718
H 0.854 1.570 0.490
C 2.728 -0.397 3.607
O 1.973 -0.882 2.794
C -0.163 -3.060 1.968
H 3.815 -0.476 3.487
H 2.353 0.136 4.489
H -0.118 -3.744 1.127
H -0.927 -3.360 2.679
H 0.799 -2.974 2.462

Bond lengths, start to saddle to product (Å; atoms in order): S2-C19 1.88, 3.22, 4.10; O20-C21 1.43, 2.14, 3.16; S2-C21 3.38, 2.71, 1.80


C/C=N/OC1CC=C1C → C=C/C(C)=C/O/N=C/C (ring opening)

Start (Å)
C 2.860 2.397 1.145
C 1.663 1.912 0.406
N 1.306 0.694 0.514
O 0.171 0.441 -0.269
C -0.297 -0.863 0.021
C -1.201 -1.013 1.281
C -2.274 -1.423 0.291
C -1.512 -1.228 -0.796
C -1.693 -1.344 -2.264
H 2.581 3.186 1.844
H 3.319 1.580 1.694
H 3.590 2.818 0.454
H 1.089 2.591 -0.221
H 0.537 -1.565 -0.021
H -1.369 -0.062 1.782
H -0.885 -1.762 2.006
H -3.287 -1.777 0.420
H -1.014 -2.090 -2.681
H -2.714 -1.632 -2.509
H -1.473 -0.395 -2.752

Saddle point (Å), 29.0 kcal/mol above the start
C 3.464 1.913 0.478
C 2.062 1.660 0.053
N 1.518 0.542 0.326
O 0.193 0.519 -0.164
C -0.447 -0.627 0.224
C -1.937 -0.992 1.695
C -2.397 -1.561 0.475
C -1.595 -1.040 -0.513
C -1.836 -0.842 -1.973
H 3.507 2.777 1.142
H 3.862 1.045 0.997
H 4.090 2.134 -0.386
H 1.501 2.422 -0.482
H 0.192 -1.335 0.725
H -1.974 0.082 1.802
H -1.946 -1.540 2.633
H -3.149 -2.335 0.370
H -0.989 -1.175 -2.572
H -2.722 -1.394 -2.281
H -2.005 0.210 -2.203

Product (Å), -6.9 kcal/mol from the start
C 3.892 1.507 -0.307
C 2.455 1.320 -0.643
N 1.738 0.555 0.079
O 0.418 0.536 -0.407
C -0.354 -0.304 0.352
C -2.500 -1.364 2.157
C -2.415 -1.484 0.828
C -1.580 -0.656 -0.049
C -2.149 -0.242 -1.375
H 4.098 2.556 -0.096
H 4.157 0.910 0.561
H 4.520 1.215 -1.148
H 2.015 1.837 -1.492
H 0.105 -0.642 1.269
H -1.968 -0.587 2.686
H -3.114 -2.037 2.739
H -3.014 -2.241 0.333
H -1.376 0.145 -2.035
H -2.629 -1.092 -1.860
H -2.908 0.531 -1.248

Changing bonds at start, saddle and product (Å; atoms numbered as listed): C5-C6 1.56, 2.13, 3.00


COCC(C)CC=O → C=CCOC.C=CO

Start (Å)
C 0.124 1.863 -1.149
C -0.243 1.039 0.079
C -1.627 0.384 -0.074
C -1.613 -0.722 -1.090
O -1.963 -0.589 -2.241
C 0.843 0.012 0.347
O 0.442 -0.836 1.398
C 1.433 -1.790 1.703
H 1.120 2.295 -1.048
H 0.107 1.251 -2.051
H -0.585 2.677 -1.291
H -0.295 1.697 0.948
H -1.930 -0.032 0.887
H -2.350 1.136 -0.392
H -1.234 -1.696 -0.735
H 1.778 0.523 0.607
H 1.038 -0.581 -0.558
H 1.041 -2.425 2.492
H 1.670 -2.405 0.830
H 2.350 -1.307 2.052

Saddle point (Å), 60.4 kcal/mol above the start
C 0.085 1.696 -1.312
C -0.066 1.124 -0.043
C -1.917 -0.022 -0.075
C -1.542 -0.691 -1.212
O -1.435 -0.066 -2.343
C 0.950 0.125 0.421
O 0.491 -0.577 1.550
C 1.475 -1.464 2.035
H 0.987 1.457 -1.864
H -0.778 0.874 -2.056
H -0.314 2.689 -1.476
H -0.542 1.686 0.748
H -1.938 -0.535 0.873
H -2.490 0.888 -0.175
H -1.111 -1.691 -1.144
H 1.870 0.671 0.675
H 1.198 -0.566 -0.395
H 1.057 -1.968 2.900
H 1.741 -2.208 1.278
H 2.381 -0.927 2.332

Product (Å), 26.5 kcal/mol from the start
C 0.146 2.415 -1.835
C 0.518 2.282 -0.565
C -2.212 -1.951 0.872
C -1.726 -2.018 -0.368
O -0.868 -1.143 -0.940
C 1.322 1.129 -0.071
O 0.544 0.405 0.878
C 1.299 -0.637 1.472
H 0.404 1.665 -2.573
H -0.589 -0.493 -0.273
H -0.423 3.269 -2.170
H 0.241 3.026 0.172
H -2.893 -2.712 1.217
H -1.956 -1.142 1.542
H -1.998 -2.813 -1.048
H 2.240 1.474 0.416
H 1.600 0.469 -0.901
H 0.651 -1.145 2.179
H 1.635 -1.352 0.715
H 2.168 -0.230 1.993

Bond lengths, start to saddle to product (Å; atoms in order): C1-H10 1.09, 1.40, 3.38; C2-C3 1.54, 2.18, 5.24; O5-H10 2.77, 1.18, 0.97